Lowest calculated barriers found (gas phase, electronic energies; reactants and products apart; closed-shell steps only)

# C=C(N)[C@H]1C[C@H]2NN21
  C=C(N)C1CC=[NH+][N-]1   barrier 45.2 ± 2.1 kcal/mol; energy change -14.0 ± 0.6 kcal/mol  (ring opening)

---

# C=C=C(NC=O)C(C)N
  C=C=C(/N=C/O)C(C)N   barrier 46.5 ± 0.6 kcal/mol; energy change 10.6 ± 0.6 kcal/mol  ([1,3] hydrogen shift)
  C=c1ocn/c1=C/C.N   barrier 49.7 ± 0.7 kcal/mol; energy change -3.0 ± 0.6 kcal/mol  (loss of ammonia)
  CC1=C(/N=C\[O-])C(C)[NH2+]1   barrier 70.7 ± 0.6 kcal/mol; energy change 18.6 ± 0.6 kcal/mol
  C=C1OC=N[C@H]1[C@H](C)N   barrier 77.7 ± 0.6 kcal/mol; energy change -13.3 ± 0.6 kcal/mol

---

# CC(CC=N)OC#CO
  C/C=C/C=N.O=C=CO   barrier 30.7 ± 0.6 kcal/mol; energy change -14.0 ± 0.6 kcal/mol
  C=CCC=N.O=C=CO   barrier 34.4 ± 0.6 kcal/mol; energy change -7.9 ± 0.6 kcal/mol

---

# CNC1=C[C@H]2[C@H](O)[C@@H]12
  CNC1=CC(O)C=C1   barrier 28.3 ± 2.2 kcal/mol; energy change -41.9 ± 0.6 kcal/mol  (ring opening)
  CNC1=CC(C=O)C1   barrier 56.7 ± 0.6 kcal/mol; energy change -29.6 ± 0.6 kcal/mol
  CNC1=CCC1C=O   barrier 60.1 ± 0.6 kcal/mol; energy change -28.8 ± 0.6 kcal/mol
  CNC1C=C/C1=C\O   barrier 62.8 ± 0.6 kcal/mol; energy change -12.1 ± 0.6 kcal/mol

---

# CN(CO)NCC1(F)CC1
  C=O.CNNCC1(F)CC1   barrier 44.8 ± 0.7 kcal/mol; energy change 21.6 ± 0.7 kcal/mol  (loss of formaldehyde)
  CNCO.N=CC1(F)CC1   barrier 62.7 ± 0.7 kcal/mol; energy change -3.3 ± 0.7 kcal/mol
  CN(CO)NC=C1CC1.F   barrier 71.2 ± 0.7 kcal/mol; energy change 21.5 ± 0.7 kcal/mol  (loss of hydrogen fluoride)

---

# BrC1N=NCN1.N#CCSCl
  N=C(CSCl)N1N=CNC1Br   barrier 36.3 ± 0.8 kcal/mol; energy change -31.5 ± 0.8 kcal/mol  (addition)
  N=C(CSCl)N1CNC(Br)=N1   barrier 43.0 ± 0.8 kcal/mol; energy change -20.0 ± 0.8 kcal/mol  (addition)
  N=C(CSCl)N1CN=NC1Br   barrier 52.3 ± 0.8 kcal/mol; energy change -15.1 ± 0.8 kcal/mol  (addition)

---

# CPNOC(=O)OCCl
  C[PH](=N)OCCl.O=C=O   barrier 24.7 ± 0.7 kcal/mol; energy change -55.1 ± 0.6 kcal/mol  (loss of carbon dioxide)
  CP(N)OC(=O)OCCl   barrier 45.7 ± 0.7 kcal/mol; energy change -65.5 ± 0.6 kcal/mol
  CNPOC(=O)OCCl   barrier 57.6 ± 0.7 kcal/mol; energy change -48.0 ± 0.6 kcal/mol
  C=O.CPNOC(=O)Cl   barrier 60.3 ± 0.6 kcal/mol; energy change 23.9 ± 0.6 kcal/mol  (loss of formaldehyde)
  C1NP1.O=C(O)OCCl   barrier 61.0 ± 0.7 kcal/mol; energy change -9.1 ± 0.6 kcal/mol

---

# C=C1SC(C)(Cl)CSN1C
  C/N=C(\C)SC(C)(Cl)C=S   barrier 48.7 ± 0.7 kcal/mol; energy change 2.1 ± 0.8 kcal/mol
  C=C(Cl)CSN(C)C(C)=S   barrier 53.8 ± 0.7 kcal/mol; energy change 1.8 ± 0.7 kcal/mol
  C=C(NC)SC(C)(Cl)C=S   barrier 60.9 ± 0.8 kcal/mol; energy change 6.7 ± 0.7 kcal/mol

---

# BC(=C)C(C)F.C[SiH2]C(F)=S
  B/C(CSC(F)[SiH2]C)=C(/C)F   barrier 22.8 ± 0.8 kcal/mol; energy change -18.0 ± 0.8 kcal/mol  (addition)
  B[C@H](CS/C(F)=[SiH]/C)[C@H](C)F   barrier 23.4 ± 0.8 kcal/mol; energy change 8.1 ± 0.8 kcal/mol  (addition)
  B/C(=C\C)CSC(F)(F)[SiH2]C   barrier 36.0 ± 0.8 kcal/mol; energy change -15.8 ± 0.8 kcal/mol

---

# CCC1=C(/C=C(\N)CC)CN1
  C=C(/C=C(\N)CC)C(=N)CC   barrier 32.0 ± 0.8 kcal/mol; energy change -16.2 ± 0.8 kcal/mol  (ring opening)

---

# C#C[C@H]1S[C@@H]1N=C
  C#CC1C=NCS1   barrier 32.8 ± 0.5 kcal/mol; energy change -17.4 ± 0.5 kcal/mol  ([1,3] shift of a group)
  C#CC1CN=CS1   barrier 45.3 ± 0.5 kcal/mol; energy change -21.5 ± 0.5 kcal/mol  ([1,3] shift of a group)
  C#C/C=[S+]\[CH-]N=C   barrier 46.1 ± 2.1 kcal/mol; energy change 26.8 ± 0.5 kcal/mol  (ring opening)
  C#C/C=C(\S)N=C   barrier 51.6 ± 2.1 kcal/mol; energy change -4.8 ± 0.5 kcal/mol
  C#C/C(S)=C/N=C   barrier 52.6 ± 2.1 kcal/mol; energy change -3.7 ± 0.5 kcal/mol

---

# C/C=N\N=C\C.N#CC1=CCS1
  C/C=N\N[C@H](C)[C@]1(C#N)C=CS1   barrier 33.7 ± 0.9 kcal/mol; energy change -13.8 ± 0.8 kcal/mol  (addition)
  C/C=N\N1[C@H](C)N=C=C2SC[C@H]21   barrier 38.2 ± 0.8 kcal/mol; energy change 33.1 ± 0.8 kcal/mol  ([4+2] cycloaddition)
  C=CN(/N=C/C)C(=N)C1=CCS1   barrier 43.8 ± 0.8 kcal/mol; energy change -2.3 ± 0.8 kcal/mol  (addition)